Lowest calculated barriers found (gas phase, electronic energies; reactants and products apart; closed-shell steps only; from a machine-learned potential)

# CCNOCPC
  CC=N.CPCO   barrier 58 ± 1 kcal/mol   energy change -21 ± 1 kcal/mol
  CNCOCPC   barrier 87 ± 1 kcal/mol   energy change -24 ± 1 kcal/mol

* * *

# CO[C@H]1[BH2-][NH2+][C@@H]1CC(C)C
  C=O.CC(C)CC1C[BH2-][NH2+]1   barrier 87 ± 2 kcal/mol   energy change 9 ± 1 kcal/mol  (loss of formaldehyde)

* * *

# C1CSSS1.OCCCNF
  OCCCN(F)SCCSS   barrier 56 ± 2 kcal/mol   energy change 4 ± 1 kcal/mol

* * *

# C=C(Br)CCC
  C=C.C=C(C)Br   barrier 59 ± 1 kcal/mol   energy change 26 ± 1 kcal/mol  (loss of ethylene)
  Br.C=C=CCC   barrier 66 ± 1 kcal/mol   energy change 32 ± 1 kcal/mol  (loss of hydrogen bromide)
  Br.C#CCCC   barrier 67 ± 1 kcal/mol   energy change 33 ± 1 kcal/mol  (loss of hydrogen bromide)
  CC/C=C(/C)Br   barrier 79 ± 1 kcal/mol   energy change -2 ± 1 kcal/mol  ([1,3] hydrogen shift)
  C[C@H]1C[C@]1(C)Br   barrier 80 ± 2 kcal/mol   energy change 6 ± 1 kcal/mol
  CC1(Br)CCC1   barrier 103 ± 1 kcal/mol   energy change 1 ± 1 kcal/mol

* * *

# C=C=N[C@H](Cl)C[C@H](C)O
  C=C(C)O.C=C/N=C/Cl   barrier 50 ± 2 kcal/mol   energy change 11 ± 1 kcal/mol
  C#C/N=C/CC(C)O.Cl   barrier 51 ± 1 kcal/mol   energy change 27 ± 1 kcal/mol  (loss of hydrogen chloride)
  C=C1N[C@H](Cl)C[C@H](C)O1   barrier 51 ± 1 kcal/mol   energy change -21 ± 1 kcal/mol
  C=C=N/C=C\C(C)O.Cl   barrier 58 ± 1 kcal/mol   energy change 16 ± 1 kcal/mol  (loss of hydrogen chloride)
  C=C=NC(Cl)/C=C\C.O   barrier 68 ± 1 kcal/mol   energy change 14 ± 1 kcal/mol  (loss of water)
  C=C=NC(Cl)/C=C/C.O   barrier 69 ± 1 kcal/mol   energy change 14 ± 1 kcal/mol  (loss of water)
  C=C=NC(Cl)CC=C.O   barrier 71 ± 1 kcal/mol   energy change 15 ± 1 kcal/mol  (loss of water)

* * *

# CN(O)P(C)C(C)(C)N
  CN=P(C)(O)C(C)(C)N   barrier 46 ± 1 kcal/mol   energy change -53 ± 1 kcal/mol  ([1,2] shift of a group)

* * *

# CCC[SiH](C)OC(C)(C)C
  C=C(C)C.CCC[SiH](C)O   barrier 63 ± 1 kcal/mol   energy change 16 ± 1 kcal/mol
  CC(C)C.CCC[Si](C)=O   barrier 87 ± 1 kcal/mol   energy change 24 ± 1 kcal/mol

* * *

# C#CC1=C(C)CC(C)(C)C1
  C=C=C1CC(C)(C)CC1=C   barrier 51 ± 1 kcal/mol   energy change 3 ± 1 kcal/mol  ([1,5] hydrogen shift)
  C#C[C@]12C[C@H]1CC(C)(C)C2   barrier 72 ± 2 kcal/mol   energy change 15 ± 1 kcal/mol

* * *

# N=C1CC(F)=NC(O)C1
  N=C(F)CC(=N)CC=O   barrier 49 ± 1 kcal/mol   energy change 9 ± 1 kcal/mol
  NC1=CC(F)=NC(O)C1   barrier 64 ± 1 kcal/mol   energy change -4 ± 1 kcal/mol  ([1,3] hydrogen shift)
  N[C@]12CC(O)=N[C@@]1(F)C2   barrier 73 ± 1 kcal/mol   energy change 15 ± 1 kcal/mol
  C=C1CC(F)=NC(O)N1   barrier 73 ± 2 kcal/mol   energy change 5 ± 1 kcal/mol  ([1,3] shift of a group)
  F.N=C1C=C=NC(O)C1   barrier 84 ± 1 kcal/mol   energy change 56 ± 1 kcal/mol  (loss of hydrogen fluoride)
  CC(=N)C/C(F)=N\C=O   barrier 87 ± 1 kcal/mol   energy change 7 ± 1 kcal/mol
  CC(O)/N=C(/F)CC#N   barrier 101 ± 1 kcal/mol   energy change 8 ± 1 kcal/mol

* * *

# CN(N)O.O/C=N\C1CS1
  CN(O)N[C@H](O)N[C@H]1CS1   barrier 42 ± 1 kcal/mol   energy change -12 ± 1 kcal/mol  (addition)

* * *

# C/C=C(/N)OP.O=C1CN1CCl
  C[C@H](C(=N)OP)[C@@]1(O)CN1CCl   barrier 15 ± 1 kcal/mol   energy change -31 ± 1 kcal/mol  (addition)

* * *

# C=C(OC)SS.C[C@H]1N[C@@H]1C=S
  CO[C@](C)(SS)S/C=C1/N[C@@H]1C   barrier 33 ± 1 kcal/mol   energy change -12 ± 1 kcal/mol  (addition)
  CO[C@@H](CN1[C@H](C)[C@H]1C=S)SS   barrier 52 ± 1 kcal/mol   energy change -14 ± 1 kcal/mol  (addition)